Calculated barriers (gas phase, no zero-point energy; from a machine-learned potential, ±0.7 kcal/mol)

**CC(C)CC=C=CS(C)=O**

| product | barrier (kcal/mol) |
|---|---|
| [CH2-][S+](O)C=C=CCC(C)C | 50.0 |
| CS/C=C\C(=O)CC(C)C | 72.2 |